Calculated relative energies of isomers, kcal/mol (gas phase, no zero-point energy; best shapes found; from a machine-learned potential)

isomer,energy
CSC#CC(=O)OC(C)=S,0.0
CSC(=O)C#COC(C)=S,10.5 ± 0.7
COC(=S)C#COC(C)=S,23.9 ± 0.7
C=C([S-])[O+]=C=CC(=O)SC,56.3 ± 2.1

isomer,energy
O=CC1(CCl)CS1,0.0
C=C1CSC(Cl)O1,2.9 ± 0.5
C=C1CSOC1Cl,15.9 ± 0.5
C=C1CSC1OCl,55.4 ± 0.5

isomer,energy
F/C=N/[C@@H]1C[C@H](S)CC=N1,0.0
C/C=N\C(CC=S)/N=C/F,20.3 ± 0.7
C/C=N\C(/C=C/S)/N=C/F,22.9 ± 0.7
C=C[N-]C(CC=[SH+])/N=C/F,71.1 ± 2.1

isomer,energy
C[C@@H]1CS[C@@H](C)[C@H]1C=O,0.0
C/C=C(/C=O)C(C)CS,12.5 ± 0.6
CCCSC(C)C=C=O,20.0 ± 0.6
C=C[C@@H](C=O)[C@H](C)CS,22.9 ± 0.6
C=CCSC(C)/C=C/O,28.6 ± 0.6

isomer,energy
CCC(C)C(=C=O)C=S,0.0
CCC(C=C=O)CC=S,10.8 ± 0.7
CC[C@@H]1C[C@H](S)C1=C=O,15.8 ± 0.6

isomer,energy
C/C(=N\O)C(C)(N)N(C)S,0.0
CN(S)[C@@]1(C)N[C@]1(C)NO,23.1 ± 0.7
C=C([N-][OH2+])C(C)(N)N(C)S,66.0 ± 0.7

isomer,energy
C=NSC(C)=O,0.0
CC(=O)/C=N/S,1.6 ± 2.0
CC(=O)/C=N\S,6.3 ± 2.0
C=[N+]([S-])C(C)=O,11.0 ± 2.0
C/C(O)=C\N=S,18.3 ± 2.0
CC(=O)CN=S,21.2 ± 2.0
C=C([O-])C[NH+]=S,42.4 ± 2.0

isomer,energy
C=C(C(C)O)C(C)(C)C(=O)F,0.0
C/C(O)=C1\COC(F)C1(C)C,4.5 ± 0.8
C/C(O)=C1\CC(O)(F)C1(C)C,13.0 ± 0.8

isomer,energy
CB1N[C@@H]2C=C[C@@]1(S)CC2,0.0
CCC1C=CC(=S)B(C)N1,0.7 ± 0.7
C=CC1CCC(=S)B(C)N1,9.0 ± 0.7
CBNC1C=CC(=S)CC1,10.1 ± 0.7
C=CC1(S)CC=CNB1C,10.4 ± 0.7
CB=NC1CC=C(S)CC1,14.7 ± 0.7
CCC1(S)C=CC=NB1C,22.6 ± 0.7

isomer,energy
C=C(Br)C#C/C(C=O)=N/S,0.0
C=C(Br)C#C/C(=C/O)N=S,6.9 ± 2.1
C=C(Br)C#CC(C=O)N=S,20.9 ± 2.1
S=N[C@@H]1C2=C=C(Br)CO[C@@H]21,59.9 ± 2.1